Computed reactions, easiest found (electronic energies, gas phase; relative to separate molecules; products apart, ions in contact; closed-shell steps only)

product, barrier, reaction energy (kJ/mol)

# C#CC1(O)CC1.OOOSS
O=[S+]SCC1=C(O)CC1.[O-]O	161 ± 9	-217 ± 9

# O=NC1=NCN2CN12
O=NC1=NCNC=N1	133 ± 9	-195 ± 9
C=[N+]1CN=C(N=O)[N-]1	156 ± 9	-42 ± 9
O=NC1=NCN=CN1	158 ± 9	-215 ± 9
O=NC1=NC=NCN1	194 ± 9	-202 ± 9
ON=C=NCN1C=N1	297 ± 9	86 ± 9

# CC/C(O)=C(/F)PC
CCC(O)=C=PC.F	247 ± 2	88 ± 2
CC.CPC(F)=C=O	406 ± 2	127 ± 2

# CC(O)(C[SiH2]CBr)NN
CC(=O)C[SiH2]CBr.NN	179 ± 3	49 ± 3
CC(=O)NN.C[SiH2]CBr	286 ± 3	-17 ± 3
C.NNC(=O)C[SiH2]CBr	321 ± 3	-27 ± 3

# C=C(OC=O)C(C)O
C=C1O[C@H](O)O[C@@H]1C	181 ± 2	-4 ± 1
C=C1O[C@H](O)O[C@H]1C	181 ± 2	-2 ± 1
C=C(O)C(C)OC=O	226 ± 1	-20 ± 1
C=C(O)C(C)O.[C-]#[O+]	254 ± 1	27 ± 1
C#CC(C)O.O=CO	261 ± 1	123 ± 1
C=CC(=C)OC=O.O	302 ± 1	56 ± 1
C=CC(C)O.O=C=O	332 ± 1	-75 ± 1
C=COC=O.CC=O	360 ± 1	76 ± 1

# CC1(O)CON(S)C(=O)N1
CC(O)(C=O)NC(=O)NS	179 ± 9	-147 ± 3
CC(O)(CO)NC(=O)N=S	189 ± 3	-29 ± 9
CC1(O)CON(S)C(O)=N1	201 ± 3	66 ± 3
CC(=O)CON(S)C(=N)O	221 ± 3	72 ± 3
CC(=O)CON(S)C(N)=O	221 ± 3	13 ± 3
CC1=NC(=O)N(S)OC1.O	240 ± 3	96 ± 3

# F[C@H](Br)C1=NC[C@@H]2CN12
FC(Br)C1=NCCC=N1	195 ± 3	-69 ± 3

# C=C1OCNO1.COC(O)(F)Br
CO[C@](F)(Br)O[C@@]1(C)OCNO1	81 ± 4	-90 ± 4